Computed reactions and their energies (gas phase, no zero-point energy; products apart; from a machine-learned potential, ±3 kJ/mol)

# N/N=C/N=C1/C=C=CCO1
1. C#CC=C.N/N=C/N=C=O; energy change -57 kJ/mol
2. C#CC=C=N/C=N/N.C=O; energy change 99 kJ/mol
3. [NH3+]/N=[C-]/N=C1/C=C=CCO1; energy change 202 kJ/mol